Computed reactions, easiest found (electronic energies, gas phase; reactants and products apart; closed-shell steps only)

reaction, reaction energy, barrier (kcal/mol)
COC(C)(N)[SiH2]CNO>>C=N.COC(C)(N)[SiH2]O,-45.2 ± 0.6,31.0 ± 0.6
COC(C)(N)[SiH2]CNO>>CC(=N)[SiH2]CNO.CO,12.6 ± 0.6,52.6 ± 0.6
COC(C)(N)[SiH2]CNO>>COC(C)(N)[SiH2]C=N.O,-21.1 ± 0.6,59.4 ± 0.6
COC(C)(N)[SiH2]CNO>>C/C(N)=[SiH]/CNO.CO,33.1 ± 0.6,63.8 ± 0.6
CCC(N)(F)C(C)=C(C)C>>CCC(=N)C(C)=C(C)C.F,11.7 ± 0.7,37.2 ± 0.7
CCC(N)(F)C(C)=C(C)C>>CC=C(C)C.CCC(=N)F,14.1 ± 0.7,98.1 ± 0.7
CCC(N)(F)C(C)=C(C)C>>CC.CC(C)=C(C)C(=N)F,14.3 ± 0.7,102.8 ± 0.7
C=CN(C)C.O=C1C=CC(=O)C(F)=C1>>CN(C)[C@H]1C[C@H]2C(=O)C=C(F)C(=O)[C@H]21,-15.6 ± 1.0,21.4 ± 1.0
C=C/C=C\OC.O=C1C=CC(=O)C(Cl)=C1>>CO[C@H]1C=CC[C@H]2C(=O)C=CC(=O)[C@]21Cl,-36.7 ± 1.1,19.4 ± 1.1
C=CC(CPO)SCCl>>OP1CCC(SCCl)C1,-27.0 ± 0.6,37.2 ± 0.7
C=CC(CPO)SCCl>>C/C=C/CPO.S=CCl,18.0 ± 0.6,39.3 ± 0.7
C=CC(CPO)SCCl>>C/C=C/SCCl.C=PO,17.1 ± 0.6,42.1 ± 0.6
C=CC(CPO)SCCl>>C=S.OPC/C=C/CCl,23.1 ± 0.6,51.7 ± 0.6
C=CC(CPO)SCCl>>C[C@H]1OPC[C@@H]1SCCl,-12.6 ± 0.6,53.4 ± 0.6
C=CC(CPO)SCCl>>C=CC(Cl)CPO.C=S,23.6 ± 0.6,64.3 ± 2.1
C=CC(CPO)SCCl>>ClCSC1CCOPC1,-10.5 ± 0.6,67.9 ± 0.7
Nc1ccccc1.O=C1C=CC(=O)C(B(O)O)=C1>>NC1=C[C@H]2C=C[C@@H]1[C@@H]1C(=O)C=CC(=O)[C@]21B(O)O,7.7 ± 1.3,23.5 ± 1.3
Nc1ccccc1.O=C1C=CC(=O)C(B(O)O)=C1>>N=C1C=CC=C[C@H]1[C@H]1CC(=O)C(B(O)O)=CC1=O,5.7 ± 1.3,33.6 ± 1.3
CCC(C)C(NC)=C(C)C>>CN[C@]1(C(C)C)CC[C@@H]1C,6.1 ± 0.7,102.0 ± 0.7
CC(C)(N)/C(Br)=N\OO>>CC(N)(CO)/C(Br)=N\O,-56.5 ± 0.6,46.8 ± 2.1
N[C@H]1[C@H](O)CC[C@]1(Cl)CCl>>Cl.N[C@@H]1/C(=C/Cl)CC[C@H]1O,21.1 ± 0.7,48.0 ± 0.7
N[C@H]1[C@H](O)CC[C@]1(Cl)CCl>>NC1=CCCC1(Cl)CCl.O,6.8 ± 0.7,67.8 ± 0.7
N[C@H]1[C@H](O)CC[C@]1(Cl)CCl>>N.OC1=CC(Cl)(CCl)CC1,10.6 ± 0.7,74.9 ± 0.7
N[C@H]1[C@H](O)CC[C@]1(Cl)CCl>>CC[C@](Cl)(CCl)[C@@H](N)C=O,10.7 ± 0.7,85.5 ± 0.7
N[C@H]1[C@H](O)CC[C@]1(Cl)CCl>>N=C[C@H](O)CC[C@H](Cl)CCl,13.2 ± 0.7,99.8 ± 0.7
N[C@H]1[C@H](O)CC[C@]1(Cl)CCl>>N=CC(Cl)(CCl)CCCO,17.5 ± 0.7,102.5 ± 0.7
CCC1=CC(=O)C=CC1=O.NN>>CCC1=CC(=O)C=CC1(O)NN,-9.1 ± 0.8,30.2 ± 0.8
CCC1=CC(=O)C=CC1=O.NN>>CCC1=CC(=O)CC(NN)C1=O,-18.6 ± 0.8,39.9 ± 0.8
CCC1=CC(=O)C=CC1=O.NN>>CCC1(NN)CC(=O)C=CC1=O,-17.1 ± 0.8,41.0 ± 0.9
C=CCOCC(C)(S)OC>>C=CCOCC(C)=S.CO,14.8 ± 0.7,36.6 ± 0.7
C=CCOCC(C)(S)OC>>C=CC.COC(C)(S)C=O,3.8 ± 0.7,51.6 ± 0.7
C=CCOCC(C)(S)OC>>COC1(C)COCCCS1,-15.2 ± 0.7,61.5 ± 0.7
C=CCOCC(C)(S)OC>>C=CCO/C=C(\C)S.CO,17.1 ± 0.7,76.2 ± 0.7
C=CCOCC(C)(S)OC>>C.C=CCOCC(=S)OC,7.5 ± 0.7,89.0 ± 2.1
C=CCOCC(C)(S)OC>>C=CCOC.COC(C)=S,7.8 ± 0.7,91.2 ± 0.7
C=CCOCC(C)(S)OC>>COC1(S)CCCCOC1,-16.9 ± 0.7,102.9 ± 0.7
CC#COC(C)CC>>C=CCC.CC=C=O,-8.2 ± 0.3,35.0 ± 0.3
CC#COC(C)CC>>C/C=C\C.CC=C=O,-9.6 ± 0.3,35.2 ± 0.3